Isomers, calculated energies in kcal/mol (gas phase, no zero-point energy; best shapes found; machine-learned potential, ±0.6 kcal/mol)

| isomer | energy |
|---|---|
| N#CC/C(O)=C/C=O | 0 |
| N#CCC(=O)CC=O | 4 |
| N#CCC(=O)/C=C/O | 7 |
| N#C/C=C(/O)CC=O | 7 |
| N#CC/C(O)=C\C=O | 9 |
| N#C/C=C1\CC(O)O1 | 20 |
| O=C1C=C=NC(O)C1 | 44 |

---

| isomer | energy |
|---|---|
| C[C@H]1C[SiH2][C@H](Cl)C1 | 0 |
| C[C@H]1[C@@H]([SiH3])C[C@@H]1Cl | 22 |
| C[C@@H]1C[C@@H](Cl)[C@@H]1[SiH3] | 24 |